[1,2] hydrogen shift, calculated (gas phase, electronic energies; closed-shell steps only)

(reaction energy; kcal/mol)
CCC(C)N(O)PO → CCC(C)[NH+]([O-])PO: 28.4 ± 0.6
CCCOC1C(=O)NN=C1C → CCCOC1=C([O-])[NH+]=NC1C: 34.4 ± 2.1
CC1=NC(O)=C(C)OC1 → CC1=C[OH+]C(C)=C(O)[N-]1: 58.6 ± 0.7
CC1=N[C]C(F)O1 → Cc1ncc(F)o1: -63.5 ± 0.5
C#C/C(=N\CCl)OC → C#C/C(=[NH+]\[CH-]Cl)OC: 42.2 ± 0.6
CCCOC1C(=O)NN=C1C → CCCOC1=C(C)N=[NH+]C1[O-]: 49.6 ± 0.8